Computed reactions, easiest found (gas phase, no zero-point energy; products apart; closed-shell steps only)

Reactions of C=NOC(C)(C)C(C)Br
→ Br.C=CC(C)(C)ON=C: reaction energy +24.1 ± 0.7 kcal/mol   activation energy 54.9 ± 0.7 kcal/mol  (loss of hydrogen bromide)
→ C#N.CC(Br)C(C)(C)O: reaction energy -26.0 ± 0.6 kcal/mol   activation energy 57.1 ± 0.6 kcal/mol  (loss of hydrogen cyanide)
→ CC(C)=C(C)Br.CN=O: reaction energy +32.4 ± 0.6 kcal/mol   activation energy 62.1 ± 0.7 kcal/mol
→ C=C(C)C(C)Br.CN=O: reaction energy +32.2 ± 0.6 kcal/mol   activation energy 62.2 ± 0.6 kcal/mol
→ C=NO.CC(C)=C(C)Br: reaction energy +19.5 ± 0.6 kcal/mol   activation energy 68.3 ± 0.7 kcal/mol

Reactions of C=CN(C)C1=C(F)OO1
→ C=CN(C)C(=O)C(=O)F: reaction energy -119.0 ± 0.6 kcal/mol   activation energy 10.8 ± 2.1 kcal/mol  (ring opening)

Reactions of CC(C)=NCN
→ C=NC(=C)C.N: reaction energy +19.1 ± 0.4 kcal/mol   activation energy 44.3 ± 0.4 kcal/mol  (loss of ammonia)
→ C=C(C)/N=C\N.[H][H]: reaction energy +25.5 ± 0.4 kcal/mol   activation energy 65.2 ± 0.4 kcal/mol  (loss of hydrogen)
→ C=C(C)NCN: reaction energy +3.4 ± 0.4 kcal/mol   activation energy 66.2 ± 0.4 kcal/mol  ([1,3] hydrogen shift)
→ CC(C)/N=C/N: reaction energy -8.6 ± 0.4 kcal/mol   activation energy 74.1 ± 0.4 kcal/mol  ([1,3] hydrogen shift)
→ C/C=N/CNC: reaction energy +9.1 ± 0.4 kcal/mol   activation energy 108.8 ± 0.5 kcal/mol

Reactions of C=C1SC/C1=C(\N)CC
→ C=C1SC(N)(CC)C1=C: reaction energy +1.3 ± 0.6 kcal/mol   activation energy 37.6 ± 2.1 kcal/mol  ([1,3] shift of a group)
→ C/C=C(/N)C1=C(C)SC1: reaction energy +0.3 ± 0.6 kcal/mol   activation energy 38.1 ± 0.6 kcal/mol  ([1,5] hydrogen shift)
→ C=C=C(CS)C(=N)CC: reaction energy +12.8 ± 0.6 kcal/mol   activation energy 52.0 ± 2.1 kcal/mol
→ CC1=C(C2(N)CC2)CS1: reaction energy +14.4 ± 0.6 kcal/mol   activation energy 57.7 ± 0.6 kcal/mol
→ CCC1(N)CC2=C1CS2: reaction energy +40.7 ± 0.6 kcal/mol   activation energy 58.6 ± 0.6 kcal/mol  (ring closure (ring of 4))
→ C=C=C1[C@@H](S)[C@]1(N)CC: reaction energy +38.3 ± 0.6 kcal/mol   activation energy 92.9 ± 2.1 kcal/mol

Reactions of CSC1(C)COCCO1
→ C=C(COCCO)SC: reaction energy +16.0 ± 0.6 kcal/mol   activation energy 69.1 ± 0.6 kcal/mol
→ CS/C(C)=C\OCCO: reaction energy +12.3 ± 0.6 kcal/mol   activation energy 74.4 ± 0.6 kcal/mol
→ C=COC(C)(CO)SC: reaction energy +9.6 ± 0.6 kcal/mol   activation energy 89.4 ± 0.6 kcal/mol
→ CC1(C)COCCOS1: reaction energy +10.3 ± 0.6 kcal/mol   activation energy 93.0 ± 0.6 kcal/mol

Reactions of CC=C=NC(C)NC
→ C/C=N\C.CCC#N: reaction energy -8.6 ± 0.6 kcal/mol   activation energy 23.6 ± 0.6 kcal/mol
→ C=CNC.CCC#N: reaction energy -7.7 ± 0.6 kcal/mol   activation energy 29.4 ± 0.6 kcal/mol
→ CC#CNC(C)NC: reaction energy +12.9 ± 0.6 kcal/mol   activation energy 88.1 ± 0.6 kcal/mol